Partners for C#CCC=N: lowest calculated barriers found (gas phase, electronic energies; relative to separate molecules; closed-shell steps only; ±0.5 kcal/mol)

| partner | products | barrier (kcal/mol) | reaction energy (kcal/mol) |
|---|---|---|---|
| 2-methoxybutadiene | C#CCC1CC(OC)=CCN1 | 24.3 | -32.9 |
| hydrazine | [CH-]=C(CC=N)[NH2+]N | 32.9 | 29.2 |
| methanol | C=C(CC=N)OC | 46.3 | -34.1 |
| hydroxylamine | C#CCC(N)ON | 42.4 | -18.3 |
| isoprene | C#CCC1CC(C)=CCN1 | 23.9 | -33.9 |
| methanethiol | C=C(CC=N)SC | 53.4 | -37.7 |